Addition, calculated barrier and reaction energy (gas phase, electronic energies; relative to separate molecules; closed-shell steps only; from a machine-learned potential)

(barrier, reaction energy; kcal/mol)
C=C(C)C1CO1.OO>>CC(C)(OO)C1CO1  41.1 ± 0.3  -21.4 ± 0.3
C#COC(C)Br.FC1CNC1=S>>C[C@@H](Br)O[C]CN1C[C@@H](F)C1=S  47.3 ± 0.8  4.0 ± 0.8
Cc1cncs1.N=C=C=CCN>>C[C@@H]1SC=N[C@H]1C(=C=N)/C=C/N  37.9 ± 0.8  -24.6 ± 0.8
C#CCC1CO1.Cl>>C=C(Cl)CC1CO1  38.9 ± 0.5  -31.3 ± 0.5
CC1CO1.c1c[nH]cn1>>C1=N[C@@H](C[C@@H]2CO2)NC1  69.0 ± 0.7  4.5 ± 0.6
c1ccoc1.c1coc(C2CO2)c1>>C1=C[C@@](c2ccco2)([C@@H]2CO2)OC1  53.7 ± 0.6  -5.8 ± 0.5
C=C=CBr.FC1=NSCO1>>FC1(CC#CBr)NSCO1  40.8 ± 0.7  -16.0 ± 0.7
Br.c1ccc(CC2CO2)cc1>>BrC1(CC2CO2)C=CCC=C1  36.5 ± 0.9  13.2 ± 0.8
C#CC1CO1.CCO>>CCO/C=C/C1CO1  45.1 ± 0.3  -34.4 ± 0.3
CC#CC1CO1.O=CO>>C=C=C(OCO)C1CO1  57.6 ± 0.4  12.6 ± 0.4
C=P.Clc1ccc(C2CO2)cc1>>CPC1C=C(Cl)C=C/C1=C1/CO1  37.1 ± 0.8  7.8 ± 0.9
C/C(S)=C/P.C[C@@H]1O[C@@H]1N>>C[C@@H]1O[C@@H]1N[C@](C)(S)CP  52.2 ± 0.7  -16.2 ± 0.7
C1=CCC=C1.OCC1CO1>>OC[C@@]1([C@H]2C=CCC2)CO1  54.0 ± 0.5  -20.8 ± 0.4
N=C(CP)ON.NC=O>>N=C(CPC(N)O)ON  46.1 ± 0.7  1.0 ± 0.6
C1=CCC=C1.[SiH3]C1CO1>>[SiH3][C@@H]1O[C@@H]1[C@H]1C=CCC1  54.8 ± 0.6  -22.3 ± 0.6